Loss of water, calculated (electronic energies, gas phase; closed-shell steps only; ±0.6 kcal/mol)

(barrier; kcal/mol)
- CC(=O)CC1=C([O-])OC(=O)C1O → C=C([O-])CC1=CC(=O)OC1=O.O: 30
- CC(O)SC(O)O → CC(O)SC=O.O: 40
- CN1[C@](C)(O)[C@@]1(O)ON → C/N=C(\ON)C(C)=O.O: 41
- COC(C)(Cl)C(C)(O)O → COC(C)(Cl)C(C)=O.O: 45
- CC(O)(P)C1=CC1 → CC(=P)C1=CC1.O: 52
- CC(C)CNC1(O)CN1 → CC(C)CNC1=NC1.O: 53
- C=CS/N=N/C(C)(N)O → C=CS/N=N/C(C)=N.O: 58
- CN(O)[Si](C)(C)CN → C=N[Si](C)(C)CN.O: 59
- CC(C)(C)OCC(N)O → CC(C)(C)OCC=N.O: 59
- C/C(O)=[O+]/CC(C)C → CC1=[O+]CC(C)C1.O: 62
- C=C[SiH](O)N(O)SC → C=C/[Si](O)=N\SC.O: 63
- CSSCC(O)BO → CSS/C=C/BO.O: 64
- CC(C)(Cl)C(O)C[SiH3] → CC(C)(Cl)/C=C/[SiH3].O: 68
- C[C@H]1O[C@@](C)([C@H](C)O)[SiH2]1 → C=C[C@]1(C)O[C@H](C)[SiH2]1.O: 71
- B[C@H](C)[C@@H](S)[C@@](C)(O)[C@@H](C)O → C=CC(C)(O)C1[SH+][BH2-]C1C.O: 72
- CC(O)C(=N)Cl → C=CC(=N)Cl.O: 77
- C=CC(C/C(C)=C\Br)C(=O)O → C=CC(=C=O)C/C(C)=C\Br.O: 79
- O=C(O)CCC(=O)C(F)(F)F → O.O=C=CCC(=O)C(F)(F)F: 80
- NC(O)(CO)CO → O.OCC1(O)CN1: 82